Calculated reactions, lowest barriers found (gas phase, electronic energies; products apart; closed-shell steps only; machine-learned potential)

Start: CN[C@@H]1C[C@H]1N

| product | barrier (kcal/mol) | reaction energy (kcal/mol) |
|---|---|---|
| CN/C=C/CN | 66.3 ± 0.5 | -9.5 ± 0.4 |
| CN[C-]1CC1[NH3+] | 76.9 ± 0.4 | 73.5 ± 0.5 |
| CNCCC=N | 86.8 ± 0.4 | -10.0 ± 0.4 |

---

Start: C[C@@]1(O)N2C[C@]21Cl

| product | barrier (kcal/mol) | reaction energy (kcal/mol) |
|---|---|---|
| CC(=O)C1(Cl)CN1 | 29.5 ± 0.5 | -26.6 ± 0.5 |
| C=C(Cl)/N=C(\C)O | 34.5 ± 0.6 | -39.5 ± 0.5 |
| CC(O)(Cl)C1=NC1 | 35.6 ± 0.5 | -8.9 ± 0.5 |
| CC1=NCC1(O)Cl | 55.9 ± 0.5 | -24.0 ± 0.5 |
| CC1(O)N=C1CCl | 56.1 ± 2.1 | -11.0 ± 0.5 |

---

Start: C=C(N)C(C)F

| product | barrier (kcal/mol) | reaction energy (kcal/mol) |
|---|---|---|
| C=CC(=C)N.F | 65.8 ± 0.4 | 13.6 ± 0.4 |
| CC(=N)C(C)F | 66.5 ± 0.4 | -2.6 ± 0.4 |
| C[C@@]1(N)C[C@H]1F | 75.8 ± 0.4 | 15.2 ± 0.4 |
| [CH-]=C([NH3+])C(C)F | 78.7 ± 0.4 | 74.4 ± 0.4 |
| C=C([NH3+])[C-](C)F | 80.7 ± 0.4 | 69.5 ± 0.4 |
| C=C(F)C(C)N | 86.3 ± 0.4 | 5.4 ± 0.4 |

---

Start: CO[SiH](CN=C=O)[SiH2]S

| product | barrier (kcal/mol) | reaction energy (kcal/mol) |
|---|---|---|
| CO[SiH]1CNC(=O)S[SiH2]1 | 37.3 ± 0.6 | -6.8 ± 0.6 |
| CO[SiH]1CN=C1O[SiH2]S | 42.0 ± 0.6 | -10.2 ± 0.6 |
| CO[Si@@H]1CN(C=O)[Si@H]1S | 46.5 ± 0.6 | -14.7 ± 0.6 |
| CO[SiH]1CN=C(S)O[SiH2]1 | 52.3 ± 0.6 | 3.3 ± 0.6 |
| CO[SiH](C[SiH2]S)N=C=O | 57.2 ± 0.7 | -51.2 ± 0.6 |
| CO[SiH]1CNS[SiH2]1.[C-]#[O+] | 63.5 ± 0.7 | 23.8 ± 0.6 |
| CO[Si](C)(N=C=O)[SiH2]S | 64.2 ± 0.6 | -46.2 ± 0.6 |
| CO[Si@@H]1CN=C(O)[Si@@H]1S | 70.0 ± 0.6 | 1.0 ± 0.6 |
| CO[Si]1([SiH2]S)CNC1=O | 82.8 ± 0.6 | 2.8 ± 0.6 |

---

Start: C/C(N)=C/SSP

| product | barrier (kcal/mol) | reaction energy (kcal/mol) |
|---|---|---|
| CC(=N)C=S.PS | 39.5 ± 0.5 | 28.2 ± 0.5 |

---

Start: CC=C=NCN

| product | barrier (kcal/mol) | reaction energy (kcal/mol) |
|---|---|---|
| C=N.CCC#N | 28.1 ± 0.5 | -6.5 ± 0.4 |
| CC(C#N)CN | 42.7 ± 0.5 | -29.2 ± 0.4 |
| C=NC#CC.N | 55.1 ± 0.4 | 26.6 ± 0.4 |
| C=C/C=N/CN | 76.3 ± 0.4 | -7.6 ± 0.4 |